Ring closure (ring of 4), calculated reaction energy (electronic energies, gas phase; closed-shell steps only)

reaction energy in kJ/mol
C=C=C1N=CC(C)CS1>>C=C1C2=N[C@@H]1[C@@H](C)CS2  146 ± 3
C/C(N=C=O)=C1/BC1Cl>>CC1=NC(=O)[C@@]12B[C@H]2Cl  66 ± 3
N/C=C/N=C1\COCS1>>N[C@@H]1C=N[C@]12COCS2  58 ± 3
C=C=C(S)C=C>>C=C1CC=C1S  -24 ± 2
C=C(Cl)/C=C/C(C)(C)OC>>COC(C)(C)C1C=C(Cl)C1  40 ± 3
C=C(C(=O)F)C(C)Br>>CC(Br)C1=C(F)OC1  165 ± 2
C=C/N=C(/Cl)C=O>>O=CC1(Cl)CC=N1  18 ± 2
C/C(N)=C(\C)N=O>>CC1=NOC1(C)N  1 ± 2
C#C[C@@]1(C=O)N[C@@H]1[C@H](C)O>>CC(O)C1[NH+]2C=[C-]C12C=O  267 ± 3
C=C/C=C/CC(=C)C>>C=C(C)CC1C=CC1  51 ± 1
CCC(=C=S)C(C)=O>>CCC1=C(C)OC1=S  79 ± 2
C=CC(=C)C(=C)N(C)N>>C=CC1=C(N(C)N)CC1  15 ± 3